Computed reactions, easiest found (gas phase, electronic energies; reactants and products apart; closed-shell steps only)

# C=C(O)OC(C)(N)C=O
- CC(=N)C=O.CC(=O)O: barrier 21 ± 1 kcal/mol   ΔE = -14 ± 1 kcal/mol
- C=C(N)C=O.CC(=O)O: barrier 30 ± 1 kcal/mol   ΔE = -15 ± 1 kcal/mol
- C=C=O.CC(=O)C=O.N: barrier 30 ± 1 kcal/mol   ΔE = 23 ± 1 kcal/mol
- C=C1O[C@@H](O)[C@@](C)(N)O1: barrier 42 ± 1 kcal/mol   ΔE = -11 ± 1 kcal/mol
- C=C(N)C=O.C=C(O)O: barrier 45 ± 1 kcal/mol   ΔE = 12 ± 1 kcal/mol
- CC(=O)OC(C)(N)C=O: barrier 48 ± 1 kcal/mol   ΔE = -26 ± 1 kcal/mol
- CC(=O)O.CC(N)=C=O: barrier 48 ± 1 kcal/mol   ΔE = -1 ± 1 kcal/mol

# O=[N+]([O-])CC#CCO
- C=C=C(CO)ON=O: barrier 41 ± 1 kcal/mol   ΔE = 0 ± 1 kcal/mol
- [O-]/[N+](O)=C\C#CCO: barrier 60 ± 1 kcal/mol   ΔE = 8 ± 1 kcal/mol
- O=NOCC#CCO: barrier 63 ± 1 kcal/mol   ΔE = 1 ± 1 kcal/mol
- [O-]/[N+](O)=C/C#CCO: barrier 64 ± 1 kcal/mol   ΔE = 8 ± 1 kcal/mol

# C#CCC=O
- C=C=C.[C-]#[O+]: barrier 45 ± 1 kcal/mol   ΔE = -2 ± 1 kcal/mol
- c1ccoc1: barrier 58 ± 1 kcal/mol   ΔE = -33 ± 1 kcal/mol
- C=C=CC=O: barrier 58 ± 1 kcal/mol   ΔE = -5 ± 1 kcal/mol
- C1=CCOC=1: barrier 64 ± 1 kcal/mol   ΔE = 38 ± 1 kcal/mol
- C#C/C=C/O: barrier 65 ± 1 kcal/mol   ΔE = 4 ± 1 kcal/mol
- O=CC1C=C1: barrier 69 ± 1 kcal/mol   ΔE = 16 ± 1 kcal/mol
- C#C/C=C\O: barrier 69 ± 1 kcal/mol   ΔE = 1 ± 1 kcal/mol

# CCC(CN[SiH2]C)C(C)=O
- CC[C@@H]1CN[Si@H](C)O[C@@H]1C: barrier 38 ± 1 kcal/mol   ΔE = -36 ± 1 kcal/mol
- CC[C@@H]1CN[Si@@H](C)O[C@@H]1C: barrier 38 ± 1 kcal/mol   ΔE = -36 ± 1 kcal/mol
- C=N[SiH2]C.CC/C=C(\C)O: barrier 50 ± 1 kcal/mol   ΔE = 39 ± 1 kcal/mol
- C=C(CC)C(C)=O.C[SiH2]N: barrier 63 ± 1 kcal/mol   ΔE = 14 ± 1 kcal/mol
- CC/C=C/N[SiH2]C.CC=O: barrier 68 ± 1 kcal/mol   ΔE = 25 ± 1 kcal/mol
- C.CCC(CN=[SiH2])C(C)=O: barrier 86 ± 1 kcal/mol   ΔE = 51 ± 1 kcal/mol
- C.CCC(=C=O)CN[SiH2]C: barrier 92 ± 1 kcal/mol   ΔE = 27 ± 1 kcal/mol

# B1N=C=CNO1
- B=O.N#CC=N: barrier 1 ± 1 kcal/mol   ΔE = -52 ± 1 kcal/mol

# COCC#CC[SiH3]
- C=C=C([SiH3])COC: barrier 49 ± 1 kcal/mol   ΔE = -2 ± 1 kcal/mol
- C=C=CC[SiH3].C=O: barrier 51 ± 1 kcal/mol   ΔE = 10 ± 1 kcal/mol
- C=C=C=C[SiH3].CO: barrier 68 ± 1 kcal/mol   ΔE = 22 ± 1 kcal/mol

# CC(=N)C1=CC1.NNC(=O)F
- CC(=N)C1(O/C(F)=N\N)CC1: barrier 41 ± 1 kcal/mol   ΔE = -18 ± 1 kcal/mol

# C=NC(F)=C=S
- FC1=NCC1=S: barrier 26 ± 1 kcal/mol   ΔE = -10 ± 1 kcal/mol
- C=[N+]=C=C(F)[S-]: barrier 41 ± 1 kcal/mol   ΔE = 12 ± 1 kcal/mol
- C#[N+]/C(F)=C/[S-]: barrier 49 ± 1 kcal/mol   ΔE = 17 ± 1 kcal/mol
- C#N.FC#CS: barrier 54 ± 1 kcal/mol   ΔE = 30 ± 1 kcal/mol
- C=NC#CSF: barrier 64 ± 2 kcal/mol   ΔE = 19 ± 1 kcal/mol

# C=C(/C=C1/CS1)C(=S)ON
- C=C1C=C(C(=S)ON)CS1: barrier 28 ± 2 kcal/mol   ΔE = -30 ± 1 kcal/mol

# C=C1COC1N(C)C
- C=C(C=[N+](C)C)C[O-]: barrier 37 ± 1 kcal/mol   ΔE = 34 ± 1 kcal/mol
- C=C(C=O)CN(C)C: barrier 74 ± 1 kcal/mol   ΔE = -19 ± 1 kcal/mol

# O=C1NOC(F)(Cl)C1=O
- N=C=O.O=C(F)Cl.[C-]#[O+]: barrier 32 ± 1 kcal/mol   ΔE = -48 ± 1 kcal/mol
- O=C1C(O)=NOC1(F)Cl: barrier 52 ± 1 kcal/mol   ΔE = -2 ± 1 kcal/mol

# CC(C)=NC(=O)Br
- CC(C)(Br)N=C=O: barrier 26 ± 1 kcal/mol   ΔE = -7 ± 1 kcal/mol
- Br.C=C(C)N=C=O: barrier 29 ± 1 kcal/mol   ΔE = 12 ± 1 kcal/mol
- C=C(C)NC(=O)Br: barrier 67 ± 1 kcal/mol   ΔE = -3 ± 1 kcal/mol